Computed reactions and their energies (gas phase, electronic energies; relative to separate molecules; products apart, ions in contact; closed-shell steps only; from a machine-learned potential, ±0.6 kcal/mol)

From F[C@]12C[C@H]1[C@@H]2C[SiH3]
- C=C(F)/C=C\C[SiH3]: reaction energy -35 kcal/mol
- FC1(C2C[SiH2]2)CC1: reaction energy -16 kcal/mol
- FC1(/C=C/[SiH3])CC1: reaction energy -25 kcal/mol

From C#CC(C)SC.NN/C(F)=C\S
- C=C([C@H](C)SC)[C@@](F)(C=S)NN: reaction energy -38 kcal/mol  (addition)
- CS[C@H](C)/C=C/[C@](F)(C=S)NN: reaction energy -37 kcal/mol  (addition)
- CSC(C)=C=CC(F)(CS)NN: reaction energy -31 kcal/mol  (addition)
- C=C([C@H](C)SC)[C@@H](S)/C(F)=N\N: reaction energy -46 kcal/mol  (addition)
- CSC(C)/C=C/N(N)/C(F)=C\S: reaction energy -32 kcal/mol  (addition)

From CC(C)(CCCN)SCl
- CC1(C)CCC(N)[SH+]1.[Cl-]: reaction energy +16 kcal/mol  (loss of chloride)
- CC(C)=CCCN.SCl: reaction energy +26 kcal/mol
- CC(C)(Cl)SCCCN: reaction energy -2 kcal/mol
- C=CCC(C)(C)SCl.N: reaction energy +13 kcal/mol  (loss of ammonia)

From C/C=C(\OO)N(C)N
- C=N/C(=C/C)OO.N: reaction energy -8 kcal/mol  (loss of ammonia)

From CC[C@H](NCF)[C@@H](C)S
- C=N[C@@H](CC)[C@@H](C)S.F: reaction energy +15 kcal/mol  (loss of hydrogen fluoride)
- C=CC(CC)NCF.S: reaction energy +23 kcal/mol  (loss of hydrogen sulfide)
- C/C=C/C(C)S.NCF: reaction energy +17 kcal/mol
- C.CCC(C=S)NCF: reaction energy +23 kcal/mol  (loss of methane)
- CC/C=N/CF.CCS: reaction energy +21 kcal/mol

From C[BH2-]N=C=C/C=[O+]\C
- C[BH2-][N+](C)=C=CC=O: reaction energy +9 kcal/mol  ([1,5] shift of a group)

From CC=C=CCC(N)O
- CC=C=CCC=O.N: reaction energy +12 kcal/mol  (loss of ammonia)
- C=C/C=C/C.NC=O: reaction energy -13 kcal/mol
- C=C/C=C/C.N=CO: reaction energy -3 kcal/mol
- CC=C=CCC=N.O: reaction energy +14 kcal/mol  (loss of water)
- C/C=C1/CCC(N)O1: reaction energy -27 kcal/mol
- CC=C=CC.N=CO: reaction energy +11 kcal/mol

From C=C(OC)/C(O)=C(\C)NC
- CNC1(C)CC(OC)=C1O: reaction energy +9 kcal/mol  (ring closure (ring of 4))